Calculated reaction path (gas phase, no zero-point energy; ±0.8 kcal/mol)

C=CN(CO)/N=C(/C)Cl → C/C=N/N=C(/C)Cl.C=O (loss of formaldehyde)

Reactant (Å):
C -1.009 -1.982 -1.927
C -0.910 -1.444 -0.706
N -0.101 -0.371 -0.349
C 0.394 0.492 -1.400
O 1.666 0.146 -1.885
N -0.355 0.084 0.926
C 0.446 0.822 1.576
C 0.094 1.291 2.947
Cl 2.018 1.355 1.031
H -1.659 -2.829 -2.071
H -0.464 -1.621 -2.787
H -1.453 -1.851 0.133
H 0.470 1.504 -1.020
H -0.344 0.465 -2.205
H 1.621 -0.750 -2.226
H 0.017 2.378 2.961
H 0.873 1.005 3.651
H -0.856 0.856 3.242

Transition state (Å), 35.2 kcal/mol above it:
C -0.142 -1.955 -1.933
C -0.453 -1.464 -0.635
N -0.440 -0.174 -0.428
C 0.259 0.744 -1.516
O 1.291 0.122 -2.050
N -0.776 0.329 0.829
C 0.168 0.721 1.588
C -0.132 1.341 2.908
Cl 1.850 0.574 1.202
H -0.039 -3.029 -2.002
H -0.754 -1.535 -2.729
H -0.567 -2.097 0.241
H 0.520 1.629 -0.930
H -0.577 0.980 -2.193
H 0.834 -1.134 -2.149
H 0.189 2.382 2.902
H 0.418 0.827 3.693
H -1.200 1.288 3.096

Product (Å), at 0.3 kcal/mol:
C 0.005 -2.199 -1.805
C -0.535 -1.573 -0.571
N -0.079 -0.458 -0.152
C 1.172 1.346 -2.089
O 1.057 0.891 -3.206
N -0.753 -0.026 0.996
C -0.115 0.742 1.772
C -0.731 1.306 3.004
Cl 1.549 1.215 1.517
H 0.435 -3.175 -1.580
H -0.805 -2.365 -2.515
H -1.336 -2.069 -0.025
H 2.078 1.191 -1.490
H 0.377 1.943 -1.623
H 0.754 -1.562 -2.264
H -0.678 2.393 2.979
H -0.183 0.966 3.882
H -1.766 0.983 3.064

Changing bonds at start, saddle and product (Å; atoms numbered as listed): N3–C4 1.45, 1.59, 2.93; O5–H15 0.96, 1.34, 2.65; C1–H15 2.92, 1.29, 1.08


CC1(O/C=C/S)CCOC1=N → CC1=C(NC(S)C=O)OCC1 ([3,3] sigmatropic shift)

Reactant (Å):
C -1.752 -0.658 0.326
C -0.583 0.293 0.275
O 0.645 -0.355 0.654
C 1.017 -1.420 -0.128
C 1.771 -2.391 0.384
S 2.415 -3.758 -0.509
C -0.676 1.505 1.186
C 0.262 2.487 0.503
O 0.121 2.208 -0.905
C -0.377 0.958 -1.078
N -0.620 0.419 -2.195
H -1.827 -1.087 1.325
H -1.627 -1.460 -0.399
H -2.674 -0.132 0.089
H 0.701 -1.387 -1.163
H 2.050 -2.375 1.429
H 1.940 -3.397 -1.707
H -0.387 1.264 2.205
H -1.697 1.885 1.175
H 1.300 2.320 0.785
H -0.001 3.530 0.653
H -0.374 1.050 -2.955

Transition state (Å), 36.4 kcal/mol above it:
C -2.159 -0.260 -0.041
C -0.948 0.551 0.217
O 0.297 -1.138 1.121
C 0.639 -1.920 0.212
C 1.712 -1.622 -0.652
S 2.283 -2.674 -1.906
C -0.773 1.497 1.357
C 0.474 2.294 0.942
O 1.025 1.637 -0.217
C 0.119 0.710 -0.662
N 0.370 -0.080 -1.672
H -2.442 -0.815 0.853
H -1.978 -0.954 -0.858
H -2.999 0.383 -0.317
H 0.022 -2.799 -0.030
H 2.406 -0.848 -0.354
H 1.150 -3.377 -2.033
H -0.616 0.935 2.279
H -1.643 2.141 1.497
H 1.245 2.306 1.706
H 0.228 3.317 0.662
H 1.214 0.219 -2.157

Product (Å), at 1.9 kcal/mol:
C -2.185 -0.264 0.038
C -1.003 0.622 0.206
O 1.163 -2.452 1.447
C 0.804 -2.241 0.319
C 1.566 -1.377 -0.664
S 2.325 -2.460 -1.895
C -0.923 1.763 1.188
C 0.381 2.448 0.756
O 1.102 1.487 -0.041
C 0.178 0.532 -0.407
N 0.634 -0.451 -1.301
H -2.400 -0.811 0.959
H -2.014 -0.983 -0.760
H -3.075 0.318 -0.205
H -0.119 -2.682 -0.099
H 2.395 -0.893 -0.142
H 1.163 -2.906 -2.390
H -0.875 1.387 2.214
H -1.774 2.439 1.123
H 1.022 2.741 1.582
H 0.179 3.316 0.127
H 1.082 -0.029 -2.106

Bond lengths, start to saddle to product (Å; atoms in order): C2–O3 1.44, 2.29, 3.96; C5–N11 4.50, 2.28, 1.46


N[C@@]1(Cl)SON[C@H]2C(P)=C21 → N=C/C(P)=C1\S(=O)C1(N)Cl

Reactant (Å):
N -2.134 0.489 -0.576
C -0.872 0.470 -1.237
Cl -1.151 0.317 -2.996
S 0.208 1.981 -1.089
O 0.864 1.641 0.414
N 1.930 0.656 0.384
C 1.422 -0.561 -0.234
C 0.251 -1.224 0.438
P -0.293 -2.099 1.895
C 0.013 -0.552 -0.667
H -1.985 0.607 0.419
H -2.701 1.255 -0.914
H 2.631 1.061 -0.232
H 2.192 -1.118 -0.755
H -1.402 -1.288 2.218
H 0.599 -1.450 2.774

Transition state (Å), 9.9 kcal/mol above it:
N -2.019 1.051 -0.359
C -0.930 0.620 -1.165
Cl -1.502 0.116 -2.774
S 0.421 1.862 -1.502
O 0.821 2.202 -0.052
N 1.622 0.623 0.856
C 1.369 -0.390 -0.045
C 0.222 -1.340 0.308
P -0.062 -2.821 1.273
C -0.115 -0.404 -0.513
H -1.661 1.331 0.547
H -2.476 1.847 -0.789
H 2.547 1.015 0.687
H 2.116 -0.704 -0.765
H -1.365 -2.497 1.706
H 0.577 -2.332 2.431

Product (Å), at -47.3 kcal/mol:
N -2.322 1.043 -0.531
C -1.328 0.323 -1.195
Cl -1.931 -0.852 -2.332
S 0.228 1.416 -1.756
O 0.067 2.723 -1.066
N 2.657 -1.117 1.402
C 2.035 -0.400 0.552
C 0.605 -0.645 0.321
P -0.163 -2.058 1.193
C -0.051 0.098 -0.573
H -1.905 1.802 -0.000
H -2.997 1.422 -1.183
H 3.634 -0.842 1.469
H 2.490 0.408 -0.024
H -1.485 -1.575 1.069
H 0.035 -1.564 2.496

Bond lengths, start to saddle to product (Å; atoms in order): O5–N6 1.45, 1.99, 5.25; C7–C10 1.47, 1.56, 2.42; S4–C10 2.57, 2.53, 1.79